Calculated reactions (gas phase, no zero-point energy; products apart; closed-shell steps only; from a machine-learned potential, ±0.9 kcal/mol)

ClC[C@@H]1[C@H]2[C@H:1]([O:3]c3ccccc3)[C@H:2]21>>ClC[C@@H]1[C@H]2[CH:1]=[C:2]21.c1ccc([OH:3])cc1
broken C1–O3, C2–H4; formed O3–H4
ΔE = 46 kcal/mol; barrier 66 kcal/mol